Calculated reactions, lowest barriers found (electronic energies, gas phase; products apart; closed-shell steps only)

product, barrier, reaction energy (kcal/mol)

C=CN1C[C@H](C)[C@H]1C
C=CC(C)C/N=C/C	45.0 ± 0.6	-6.4 ± 0.6
C=CNCC(C)C=C	74.2 ± 0.6	-1.8 ± 0.6

* * *

C=C=C(C)OC#CC
CC#CCC(C)=C=O	19.6 ± 0.3	-39.0 ± 0.3
C=C=C=C.CC=C=O	40.8 ± 0.4	-4.3 ± 0.3

* * *

C/C=C\O/C(C)=N/CC
C=C[C@H]1O[C@H](C)N1CC	72.1 ± 2.1	20.1 ± 0.6
C.C=NC(=C)O/C=C\C	82.9 ± 0.6	31.7 ± 0.6

* * *

CCOC(=S)C1=C(Br)SCS1
CCOC1=C2SCSC2(Br)S1	35.6 ± 0.8	18.4 ± 0.8
C=C.O=C(S)C1=C(Br)SCS1	46.7 ± 0.8	18.5 ± 0.8
C=C.OC(=S)C1=C(Br)SCS1	66.0 ± 0.8	19.2 ± 0.8
CCO/C([S-])=C1/SC=[S+]C1Br	66.3 ± 0.8	13.0 ± 0.8
CC=O.S=CC1=C(Br)SCS1	80.3 ± 0.8	16.1 ± 0.8